Substitution at carbon: 6 computed examples (gas phase, electronic energies; relative to the pair in contact; products in contact; ±4 kJ/mol)

barrier, reaction energy in kJ/mol
C=[N+]([O-])[O-].O=C1C=CC(=O)C(Cl)=C1 | O=C1C=CC(=O)C(C[N+](=O)[O-])=C1.[Cl-] | 26 | -151
CC(=O)OP(=O)(O)O.[Cl-] | CC(=O)Cl.O=P([O-])(O)O | 101 | 76
C=C(C)CC(=O)OP(=O)(O)O.[Br-] | C=C(C)CC(=O)Br.O=P([O-])(O)O | 114 | 108
CC(=O)OP(=O)(O)O.[Br-] | CC(=O)Br.O=P([O-])(O)O | 114 | 100
O=C(CC(F)F)OP(=O)(O)O.[Br-] | O=C(Br)CC(F)F.O=P([O-])(O)O | 135 | 113
O=C(CCc1ccccc1)OP(=O)(O)O.[Cl-] | O=C(Cl)CCc1ccccc1.O=P([O-])(O)O | 119 | 100